Calculated barriers (electronic energies, gas phase; relative to separate molecules; closed-shell steps only)

reactant: CC(C)[C@H]1O[C@@H]1SNS
product: CC(C)=CC(O)SNS
barrier: 259 ± 3 kJ/mol


reactant: CNP(C)C1(N)C=C1C
product: C/N=P/C.CC1=C(N)C1
barrier: 161 ± 3 kJ/mol


reactant: CCCCO/C(F)=C(\C)NC
product: C=CCC.CNC(C)C(=O)F
barrier: 166 ± 3 kJ/mol

reactant: CCCCO/C(F)=C(\C)NC
product: CCCCC(C)(NC)C(=O)F
barrier: 168 ± 9 kJ/mol


reactant: C/N=C(/N)S.NOC1C=C1N
product: CN[C@](N)(S)[C@H]1C(N)=C1ON
barrier: 172 ± 3 kJ/mol


reactant: C=C=C/C(O)=C/C
product: C=C1C=C(O)C1C
barrier: 152 ± 1 kJ/mol

reactant: C=C=C/C(O)=C/C
product: C#C/C=C(/O)CC
barrier: 219 ± 1 kJ/mol

reactant: C=C=C/C(O)=C/C
product: C=CC1(O)C=C1C
barrier: 276 ± 2 kJ/mol


reactant: N=C(C(=O)C(Cl)[SiH2]S)C(O)=S
product: N[C@]1(C(=O)[C@H](Cl)[SiH2]S)SC1=O
barrier: 68 ± 3 kJ/mol

reactant: N=C(C(=O)C(Cl)[SiH2]S)C(O)=S
product: N=C(C(=O)S)C(=O)C(Cl)[SiH2]S
barrier: 153 ± 3 kJ/mol

reactant: N=C(C(=O)C(Cl)[SiH2]S)C(O)=S
product: N=C1C(=O)[C@H](Cl)[Si@H](S)S[C@H]1O
barrier: 189 ± 3 kJ/mol

reactant: N=C(C(=O)C(Cl)[SiH2]S)C(O)=S
product: NC1=C(O)S[Si@H](S)[C@H](Cl)C1=O
barrier: 218 ± 3 kJ/mol

reactant: N=C(C(=O)C(Cl)[SiH2]S)C(O)=S
product: O=C1/C(=C(\O)S)N[Si@H](S)[C@H]1Cl
barrier: 238 ± 3 kJ/mol

reactant: N=C(C(=O)C(Cl)[SiH2]S)C(O)=S
product: N=C(C(O)=S)/C(O)=C(\Cl)[SiH2]S
barrier: 265 ± 3 kJ/mol